Calculated relative energies of isomers, kcal/mol (gas phase, no zero-point energy; best shapes found; ±0.5 kcal/mol)

| isomer | energy |
|---|---|
| C=C(/C=C\C)P(C)C | 0.0 |
| C=CC/C=C/P(C)C | 2.6 |
| C=CC(C=C)P(C)C | 3.7 |
| C=C[C@H]1C[C@@H]1P(C)C | 7.3 |
| C=CCCC=P(=C)C | 38.2 |

| isomer | energy |
|---|---|
| CC/C=C/C=N | 0.0 |
| C=CC/C=C\N | 6.3 |
| N=CCC1CC1 | 11.3 |
| N/C=C\C1CC1 | 11.6 |
| CC/C=C/[C]N | 36.1 |